Computed reactions and their energies (electronic energies, gas phase; relative to the pair in contact; products in contact; from a machine-learned potential)

reactant: C[S:2][CH:1]=O.[BH4-:3]
product: C[SH:2].O=[CH:1][BH3-:3]
bonds: broken C1-S2, B3-H4; formed C1-B3, S2-H4
reaction energy: -38 ± 1 kJ/mol

reactant: O=C[S:1][CH3:2].[BH4-:3]
product: O=C[S-:1].[BH3:3].[CH4:2]
bonds: broken S1-C2, B3-H4; formed C2-H4
reaction energy: -5 ± 1 kJ/mol

reactant: CSC=[O:1].[BH4-:2]
product: CS[CH-][O:1][BH2:2].[H:3][H:4]
bonds: broken B2-H3, B2-H4; formed O1-B2, H3-H4
reaction energy: +111 ± 2 kJ/mol

---

reactant: C[S:2]([CH:1]=O)=[O:3].[NH2+]=[CH2:4]
product: C[S+:2]([OH:3])[CH2:4]N.[O+]#[C-:1]
bonds: broken C1-S2, C1-H5; formed S2-C4, O3-H5
reaction energy: -120 ± 2 kJ/mol

reactant: CS(C=[O:1])=[O:2].[NH2+]=[CH2:3]
product: C[S+](/C=[O+:1]/[CH-:3]N)[OH:2]
bonds: broken C3-H4; formed O1-C3, O2-H4
reaction energy: -13 ± 2 kJ/mol

---

reactant: CC(=O)Oc1cc[cH:2][o:1]1.[Br-:3]
product: CC(=O)O/C(=C/C=[CH:2]/[Br:3])[O-:1]
bonds: broken O1-C2; formed C2-Br3
reaction energy: +61 ± 3 kJ/mol

reactant: CC(=O)O[c:1]1ccc[o:2]1.[Br-:3]
product: CC(=O)O/[C:1](=C/C=C\[O-:2])[Br:3]
bonds: broken C1-O2; formed C1-Br3
reaction energy: +135 ± 3 kJ/mol

---

reactant: O=C[CH:1]=O.[O-]C=[CH2:2]
product: O=C[CH:1]([O-])[CH2:2]C=O
bonds: formed C1-C2
reaction energy: -30 ± 1 kJ/mol

reactant: C(=[CH2:2])[O-:3].O=C[CH:1]=O
product: O=C[CH:1]([O-])/[CH:2]=C\[OH:3]
bonds: broken C2-H4; formed C1-C2, O3-H4
reaction energy: +15 ± 2 kJ/mol